Calculated reaction energies (gas phase, no zero-point energy; closed-shell steps only; ±0.8 kcal/mol)

Reactions of C#C/C(=C\C(N)=N\CC)CC
→ C=C=C(CC)C1C(=N)N1CC: energy change 29 kcal/mol
→ CC/N=C1/CC(CC)=C=CN1: energy change 13 kcal/mol